Lowest calculated barriers found (electronic energies, gas phase; products apart)

**CC(=O)OCC(=O)O/N=C/[SiH3]**
* CC(=O)OCC(=O)O.N#C[SiH3], ΔE -43 ± 1 kcal/mol; barrier 23 ± 1 kcal/mol

**CCN1[C@H](C)[C@H]2CP21**
* C/C=C/C/P=N/CC, ΔE 0 ± 1 kcal/mol; barrier 43 ± 2 kcal/mol
* C=CC1CP1NCC, ΔE -1 ± 1 kcal/mol; barrier 65 ± 1 kcal/mol
* C=C.C[C@H]1NP2C[C@H]12, ΔE 21 ± 1 kcal/mol; barrier 72 ± 1 kcal/mol  (loss of ethylene)
* C/C=N/[C@H](C)[C@H]1CP1, ΔE 1 ± 1 kcal/mol; barrier 85 ± 1 kcal/mol

**CC(=O)O/N=C/[Si](C)(C)C**
* CC(=O)O.C[Si](C)(C)C#N, ΔE -44 ± 1 kcal/mol; barrier 22 ± 1 kcal/mol  (loss of acetic acid)